Easiest reactions found, calculated (electronic energies, gas phase; products apart, ions in contact)

Start: ClC(Cl)(Br)[C@]12CC[C@H]1N2

| product | reaction energy (kJ/mol) | barrier (kJ/mol) |
|---|---|---|
| ClC(Cl)(Br)C1=[NH+][CH-]CC1 | -21 ± 3 | 167 ± 9 |
| CCC1(C(Cl)(Cl)Br)C=N1 | +13 ± 3 | 297 ± 9 |
| Cl[C@H]1CC[C@]12N[C@]2(Cl)Br | -20 ± 3 | 299 ± 3 |
| NC1(C(Cl)(Cl)Br)C=CC1 | -40 ± 3 | 305 ± 3 |

Start: CCC(O)(F)CCCl

| product | reaction energy (kJ/mol) | barrier (kJ/mol) |
|---|---|---|
| CCC(=O)CCCl.F | +40 ± 2 | 177 ± 2 |
| C/C=C(/O)CCCl.F | +88 ± 2 | 239 ± 2 |
| CC/C(F)=C\CCl.O | +102 ± 2 | 313 ± 2 |
| CC/C(F)=C/CCl.O | +97 ± 2 | 316 ± 2 |
| C/C=C(\F)CCCl.O | +94 ± 2 | 333 ± 2 |
| CC.O=C(F)CCCl | +32 ± 2 | 365 ± 2 |
| CCC(=O)F.CCCl | +22 ± 2 | 368 ± 2 |

Start: CCNC(Cl)(CC)CCl

| product | reaction energy (kJ/mol) | barrier (kJ/mol) |
|---|---|---|
| CC/[NH+]=C(\CC)CCl.[Cl-] | +30 ± 3 | 82 ± 3 |
| C/C=C(\CCl)NCC.Cl | +83 ± 3 | 100 ± 3 |
| CCN/C(=C/Cl)CC.Cl | +84 ± 3 | 108 ± 3 |
| C/C=C(/CCl)NCC.Cl | +89 ± 3 | 116 ± 3 |
| CC/N=C(\Cl)CC.CCl | +72 ± 3 | 398 ± 3 |